Calculated reactions and barriers (gas phase, electronic energies; reactants and products apart; from a machine-learned potential, ±0.6 kcal/mol)

CN(/[CH:2]=[CH:1]/Cl)[CH3:3].F[B:4](F)F → C[N+]([CH:2]([CH2:1]Cl)[B-:4](F)(F)F)=[CH2:3] (addition): broken C3-H5; formed C1-H5, C2-B4; barrier 44.4 kcal/mol; ΔE -3.2 kcal/mol

CN(/C=C/Cl)[CH3:1].F[B:2](F)[F:3] → CN(/C=C/Cl)[CH2:1][B:2](F)F.[FH:3] (exchange): broken C1-H4, B2-F3; formed C1-B2, H4-F3; barrier 64.8 kcal/mol; ΔE 33.5 kcal/mol

---

FC(F)C=[C:1]=[O:2].[N+](#[CH:3])[O-:4] → FC(F)/C=[C:1]1\[O:2][CH:3]=N[O:4]1 ([3+2] cycloaddition): formed C1-O4, O2-C3; barrier 17.4 kcal/mol; ΔE -38.2 kcal/mol

O=[C:1]=C[CH:2](F)[F:3].[N+](#[CH:4])[O-:5] → O=[C:1](/C=[CH:2]/F)[O:5]/N=[CH:4]\[F:3] (two become one): broken C2-F3; formed C1-O5, F3-C4; barrier 37.0 kcal/mol; ΔE -36.0 kcal/mol

O=C=[CH:1][CH:2](F)[F:3].[N+](#[CH:4])[O-:5] → N(=[CH:4]/[F:3])/[OH:5].O=C=[C:1]=[CH:2]F (exchange): broken C1-H6, C2-F3; formed F3-C4, H6-O5; barrier 49.4 kcal/mol; ΔE 8.2 kcal/mol

C#[N+:3][O-:4].O=[C:2]=[CH:1]C(F)F → C#[N:3].O=[C:2]1[CH:1](C(F)F)[O:4]1 (exchange): broken N3-O4; formed C1-O4, C2-O4; barrier 49.7 kcal/mol; ΔE -40.8 kcal/mol